Easiest reactions found, calculated (gas phase, no zero-point energy; products apart; closed-shell steps only; machine-learned potential)

C=C(N)/C=C/CCl

| product | barrier (kJ/mol) | reaction energy (kJ/mol) |
|---|---|---|
| NC1=CC(CCl)C1 | 182 ± 2 | 30 ± 2 |
| C=C/C=C(/N)CCl | 240 ± 2 | 0 ± 2 |
| CC(=N)/C=C/CCl | 269 ± 2 | -11 ± 2 |
| [CH-]=C([NH3+])/C=C/CCl | 308 ± 2 | 283 ± 2 |
| N=C1CC1CCCl | 309 ± 9 | 90 ± 2 |
| N=C1CC(CCl)C1 | 355 ± 9 | 16 ± 2 |

C[BH2-][N+]#CCC(=O)O

| product | barrier (kJ/mol) | reaction energy (kJ/mol) |
|---|---|---|
| BN=C(C)CC(=O)O | 257 ± 2 | -93 ± 2 |
| C[BH2-]N=C=CC#[O+].O | 299 ± 2 | 140 ± 2 |
| O=C(O)CC1CBN1 | 310 ± 3 | -116 ± 2 |

COC(=C=N)C(O)=C=O

| product | barrier (kJ/mol) | reaction energy (kJ/mol) |
|---|---|---|
| COC1=C(O)C(=O)C1=N | 34 ± 3 | -150 ± 3 |
| CO/C(C#N)=C(\O)[C]O | 113 ± 3 | 18 ± 3 |
| C=O.N=C=C=C(O)C=O | 230 ± 3 | -3 ± 3 |